Calculated reaction path (gas phase, no zero-point energy; machine-learned potential, ±0.6 kcal/mol)

CC1(Br)CCON1 → Br.CC1=NOCC1 (loss of hydrogen bromide)

Reactant (Å):
C -0.621 1.709 0.581
C -0.135 0.532 -0.227
Br 0.521 1.251 -1.994
C 0.987 -0.304 0.383
C 0.661 -1.720 -0.121
O -0.472 -1.580 -0.976
N -1.156 -0.446 -0.420
H -1.440 2.215 0.073
H 0.187 2.422 0.724
H -0.967 1.352 1.550
H 1.966 0.052 0.083
H 0.908 -0.252 1.469
H 0.417 -2.383 0.709
H 1.451 -2.158 -0.724
H -1.812 -0.181 -1.146

Transition state (Å), 16 kcal/mol above it:
C -0.559 1.796 0.472
C -0.319 0.359 0.250
Br 0.500 1.022 -2.661
C 0.750 -0.500 0.847
C 0.721 -1.679 -0.122
O -0.642 -1.676 -0.639
N -1.031 -0.367 -0.525
H -1.359 2.163 -0.163
H 0.352 2.333 0.217
H -0.798 1.962 1.524
H 1.700 0.027 0.838
H 0.491 -0.764 1.873
H 0.869 -2.650 0.334
H 1.384 -1.507 -0.966
H -1.564 -0.012 -1.319

Product (Å), at -2 kcal/mol:
C -0.218 1.788 0.365
C 0.002 0.334 0.163
Br -2.246 1.268 -3.181
C 0.720 -0.584 1.113
C 0.866 -1.805 0.221
O -0.149 -1.642 -0.792
N -0.467 -0.283 -0.852
H -0.792 2.207 -0.457
H 0.737 2.309 0.435
H -0.753 1.960 1.299
H 1.672 -0.179 1.447
H 0.096 -0.762 1.990
H 0.681 -2.754 0.714
H 1.840 -1.824 -0.269
H -1.495 0.473 -2.236

Bond lengths, start to saddle to product (Å; atoms in order): C2–Br3 2.02, 3.10, 4.14; N7–H15 1.01, 1.02, 1.88; Br3–H15 2.87, 2.67, 1.45